Calculated start, saddle point and product (gas phase, electronic energies; ±3 kJ/mol)

NC1C=C1SC(=S)OCS → C=S.NC1C=C1SC(=O)S

Start (Å)
N 0.6 2.3 0.7
C 1.3 1.1 1.1
C 2.7 1.0 0.7
C 1.9 0.2 0.0
S 1.7 -0.8 -1.3
C 0.0 -1.3 -1.2
S -0.7 -2.2 -2.4
O -0.5 -1.0 -0.0
C -1.9 -1.4 0.2
S -3.1 -0.2 -0.5
H -0.4 2.1 0.6
H 0.9 2.7 -0.2
H 0.9 0.7 2.0
H 3.7 1.4 0.9
H -2.1 -2.4 -0.2
H -2.1 -1.3 1.3
H -3.0 -0.6 -1.8

Saddle point (Å), 115 kJ/mol above the start
N 0.9 2.3 1.0
C 1.5 1.0 1.1
C 2.9 0.7 0.7
C 1.9 0.2 -0.0
S 1.5 -0.6 -1.5
C -0.2 -1.0 -1.2
S -1.0 -1.8 -2.5
O -0.7 -0.7 -0.0
C -2.5 -1.2 0.2
S -3.5 -0.5 -1.0
H -0.1 2.3 1.0
H 1.2 2.7 0.1
H 1.1 0.5 2.0
H 3.9 1.0 0.8
H -2.3 -2.3 0.0
H -2.6 -0.9 1.2
H -2.4 -1.3 -2.0

Product (Å), 35 kJ/mol from the start
N 1.5 1.8 1.2
C 2.0 0.4 1.1
C 3.3 0.1 0.4
C 2.3 -0.2 -0.3
S 1.6 -0.8 -1.7
C -0.1 -0.7 -1.3
S -1.1 -1.3 -2.7
O -0.6 -0.3 -0.3
C -3.8 -0.4 0.5
S -4.5 -0.7 -0.9
H 0.5 1.8 1.2
H 1.9 2.4 0.5
H 1.7 -0.2 1.9
H 4.4 0.2 0.5
H -2.7 -0.4 0.6
H -4.4 -0.3 1.4
H -2.3 -1.0 -2.1

Changing bonds at start, saddle and product (Å; atoms numbered as listed): O8–C9 1.44, 1.87, 3.27; S10–H17 1.34, 1.72, 2.53; S7–H17 2.86, 1.55, 1.35


NC1=C2SSC2CC1 → [NH2+]=C1CCC=C1S[S-] (ring opening)

Start (Å)
N 1.0 1.8 -1.0
C 0.5 0.7 -0.5
C 1.1 -0.3 0.2
S 2.4 -0.5 1.3
S 0.8 -1.5 2.3
C 0.1 -1.4 0.6
C -1.3 -0.8 0.4
C -1.0 0.2 -0.8
H 1.8 2.1 -0.6
H 0.3 2.6 -1.1
H 0.3 -2.3 0.1
H -2.0 -1.5 0.1
H -1.6 -0.3 1.3
H -1.1 -0.2 -1.8
H -1.7 1.1 -0.7

Saddle point (Å), 74 kJ/mol above the start
N 1.6 1.2 -1.0
C 0.6 0.4 -0.5
C 0.8 -0.6 0.4
S 2.1 -0.8 1.5
S 0.7 -0.8 3.1
C -0.4 -1.2 0.8
C -1.5 -0.5 0.1
C -0.8 0.5 -0.9
H 1.3 2.0 -1.5
H 2.5 1.2 -0.5
H -0.5 -2.1 1.3
H -2.2 0.0 0.8
H -2.2 -1.2 -0.5
H -1.0 0.3 -1.9
H -1.2 1.6 -0.7

Product (Å), 25 kJ/mol from the start
N 1.6 1.1 -0.9
C 0.6 0.5 -0.4
C 0.6 -0.3 0.7
S 2.1 -0.5 1.7
S 1.5 -1.7 3.2
C -0.6 -0.8 1.0
C -1.6 -0.4 -0.1
C -0.8 0.5 -1.0
H 1.5 1.6 -1.8
H 2.5 1.0 -0.5
H -0.9 -1.5 1.8
H -2.5 0.2 0.3
H -2.1 -1.3 -0.6
H -0.8 0.1 -2.0
H -1.2 1.5 -1.1

Changing bonds at start, saddle and product (Å; atoms numbered as listed): S5–C6 1.86, 2.58, 3.21


CC(=N)C(C)OC(C)C → C/C=C(/C)N.CC(C)=O (loss of acetone)

Start (Å)
C -0.3 2.5 -0.9
C -0.7 1.0 -1.3
N -0.5 0.5 -2.4
C -1.3 0.3 -0.1
C -1.9 -1.1 -0.5
O -0.3 0.1 0.9
C 0.8 -0.7 0.6
C 0.8 -2.0 1.4
C 2.1 0.1 1.0
H 0.3 2.9 -1.7
H -1.2 3.1 -0.8
H 0.3 2.5 -0.0
H -0.1 1.1 -3.0
H -2.0 0.9 0.4
H -1.2 -1.7 -1.0
H -2.7 -0.9 -1.2
H -2.3 -1.6 0.4
H 0.9 -0.9 -0.4
H -0.1 -2.5 1.1
H 1.6 -2.6 1.2
H 0.7 -1.8 2.5
H 2.2 1.0 0.4
H 3.0 -0.5 0.9
H 2.0 0.4 2.1

Saddle point (Å), 215 kJ/mol above the start
C -0.4 2.4 -1.1
C -0.7 0.9 -1.1
N 0.2 0.0 -1.6
C -1.6 0.4 -0.2
C -2.2 -0.9 -0.3
O -0.3 0.1 1.2
C 0.8 -0.5 0.8
C 0.8 -2.0 1.0
C 2.1 0.2 1.1
H 0.2 2.7 -2.0
H -1.3 3.0 -1.1
H 0.3 2.7 -0.3
H 0.9 0.5 -2.1
H -2.1 1.1 0.4
H -1.6 -1.6 -0.9
H -3.2 -0.8 -0.9
H -2.4 -1.3 0.7
H 0.7 -0.5 -0.6
H -0.1 -2.5 0.7
H 1.6 -2.5 0.4
H 1.0 -2.3 2.1
H 2.0 1.2 0.8
H 2.9 -0.3 0.5
H 2.3 0.2 2.1

Product (Å), -11 kJ/mol from the start
C -0.6 2.9 -2.0
C -0.9 1.7 -1.2
N 0.1 1.2 -0.5
C -2.2 1.2 -1.2
C -2.7 0.0 -0.4
O 0.1 -1.3 1.5
C 1.2 -1.7 1.4
C 1.5 -3.2 1.2
C 2.5 -0.8 1.5
H 0.2 2.6 -2.7
H -1.4 3.3 -2.6
H -0.2 3.7 -1.4
H 0.8 1.9 -0.2
H -2.9 1.7 -1.8
H -2.9 -0.8 -1.0
H -3.6 0.3 0.2
H -1.9 -0.3 0.4
H -0.1 0.5 0.3
H 0.6 -3.7 1.2
H 2.1 -3.4 0.3
H 2.1 -3.6 2.0
H 2.2 0.2 1.6
H 3.0 -0.9 0.6
H 3.1 -1.2 2.3

Changing bonds at start, saddle and product (Å; atoms numbered as listed): C4–O6 1.43, 1.89, 4.31; C7–H18 1.09, 1.37, 2.85; N3–H18 2.73, 1.26, 1.01